Isomers, calculated energies in kcal/mol (gas phase, no zero-point energy; best shapes found; machine-learned potential, ±0.6 kcal/mol)

N=C1COCOC1Cl < NC1=C(Cl)OCOC1 < N[C]C1(Cl)COCO1
0.0, 1.9, 32.7